Calculated reaction energies (electronic energies, gas phase; products apart; closed-shell steps only; from a machine-learned potential, ±0.5 kcal/mol)

Cc1cccc([CH:1]2[CH2:2][CH2:3]2)c1>>Cc1cccc([CH2:1][CH:2]=[CH2:3])c1
broken C1–C3, C2–H4; formed C1–H4
reaction energy -4.9 kcal/mol

Cc1cccc([CH:1]2[CH2:2][CH2:3]2)c1>>Cc1cccc([C:1](=[CH2:2])[CH3:3])c1
broken C1–H4, C2–C3; formed C3–H4
reaction energy -8.9 kcal/mol

Cc1[cH:1]ccc(C2CC2)[cH:2]1>>CC1=[C:2]=C(C2CC2)C=C[CH2:1]1
broken C2–H3; formed C1–H3
reaction energy 73.5 kcal/mol


CP(C)c1ccc[c:1]([CH2:2][CH3:3])c1>>CP(C)c1ccc[cH:1]c1.[CH2:2]=[CH2:3]
broken C1–C2, C3–H4; formed C1–H4
reaction energy 27.8 kcal/mol

CP(C)c1cc([CH2:2]C)cc[cH:1]1>>CP(C)C1=C/C(=[CH:2]\C)C=C[CH2:1]1
broken C2–H3; formed C1–H3
reaction energy 25.6 kcal/mol